Lowest calculated barriers found (gas phase, electronic energies; reactants and products apart; ±2 kJ/mol)

**CC1=CCC1=O.CN1CSS1**
- CC12S[N+](C)(C[S-])C1CC2=O: Ea = 49 kJ/mol, ΔE -27 kJ/mol

---

**C=C=CBr.CC1=CC1(O)O**
- C#C[C@H](Br)[C@@]1(C)CC1(O)O: Ea = 107 kJ/mol, ΔE -180 kJ/mol
- C=C1C(C/C=C/Br)C1(O)O: Ea = 148 kJ/mol, ΔE -173 kJ/mol
- C=C[C@H](Br)[C@H]1C(=C)C1(O)O: Ea = 170 kJ/mol, ΔE -185 kJ/mol

---

**C=C(N)C(=O)C#N**
- N#CC1(O)CC1=N: Ea = 212 kJ/mol, ΔE 148 kJ/mol
- CC(=N)C(=O)C#N: Ea = 306 kJ/mol, ΔE 9 kJ/mol
- C=C=N.N=C=C=O: Ea = 330 kJ/mol, ΔE 320 kJ/mol
- C=C1NC(=N)C1=O: Ea = 382 kJ/mol, ΔE 68 kJ/mol
- N=C1C=C(N)C1=O: Ea = 406 kJ/mol, ΔE 41 kJ/mol